Isomers by computed energy, eV (gas phase, electronic energies; best shapes found; from a machine-learned potential)

| isomer | energy |
|---|---|
| CSCC1=CCCCO1 | 0.00 |
| CSCC(=O)C1CCC1 | 0.27 ± 0.03 |
| CS/C=C(/O)C1CCC1 | 0.72 ± 0.03 |

---

| isomer | energy |
|---|---|
| NC(=O)CC(=O)CCO | 0.00 |
| N/C(O)=C\C(=O)CCO | 0.39 ± 0.03 |
| NC(=O)C/C(O)=C/CO | 0.45 ± 0.03 |
| NC(=O)C/C(O)=C\CO | 0.50 ± 0.03 |
| NC(=O)CC1(O)CCO1 | 0.58 ± 0.03 |
| N=C(O)CC(=O)CCO | 0.60 ± 0.03 |
| NC1(O)C/C(=C/CO)O1 | 1.68 ± 0.03 |

---

| isomer | energy |
|---|---|
| C=C1CCCC1=O | 0.00 |
| O=C=C1CCCC1 | 0.38 ± 0.01 |
| C#CC(=O)CCC | 1.47 ± 0.01 |
| C#C/C(O)=C\CC | 1.81 ± 0.01 |

---

| isomer | energy |
|---|---|
| [N-]=[N+]=NC(=O)/C=C/CF | 0.00 |
| [N-]=[N+]=N/C(O)=C/C=C/F | 0.75 ± 0.03 |
| [N-]=[N+]=NC(C=C=O)CF | 0.78 ± 0.03 |